Lowest calculated barriers found (gas phase, electronic energies; relative to separate molecules; products apart, ions in contact)

Reactions of C/C(O)=C1/CP1.F[SiH]1CCC1

| product | barrier (kcal/mol) | reaction energy (kcal/mol) | kind |
|---|---|---|---|
| C[C@@]1(O)CCC[Si@@H](F)[C@]12CP2 | 34.8 ± 0.8 | -53.4 ± 0.8 |  |
| C/C(CCC[SiH](O)F)=C1/CP1 | 54.6 ± 0.9 | -60.3 ± 0.8 |  |

* * *

Reactions of C=C(CSC)N=C=C(C)S

| product | barrier (kcal/mol) | reaction energy (kcal/mol) | kind |
|---|---|---|---|
| C=C(C)N=C=C(C)S.C=S | 42.9 ± 0.7 | +25.0 ± 0.7 |  |
| C=C(CSC)/N=C1\SC1C | 46.9 ± 0.7 | -6.5 ± 0.7 |  |
| CC#C/N=C(\CS)CSC | 53.5 ± 0.7 | +5.0 ± 0.7 | [1,5] shift of a group |
| C=C(CSC)/N=C\C(C)=S | 55.0 ± 0.7 | -5.9 ± 0.7 | [1,3] hydrogen shift |
| C=C=CSC.CC(S)C#N | 57.1 ± 0.7 | +10.6 ± 0.7 |  |
| C=CCSC.CC(=S)C#N | 62.4 ± 0.7 | -1.8 ± 0.7 |  |

* * *

Reactions of C/C([O-])=C/c1cccs1

| product | barrier (kcal/mol) | reaction energy (kcal/mol) | kind |
|---|---|---|---|
| C=C(O)[CH-]c1cccs1 | 53.8 ± 0.6 | +27.0 ± 0.6 | [1,3] hydrogen shift |
| CC1=C/C(=C\C=C/[S-])O1 | 63.8 ± 0.6 | +47.9 ± 0.6 |  |
| C.[O-]C#Cc1cccs1 | 80.2 ± 0.6 | +22.7 ± 0.6 | loss of methane |
| [CH-]=C(C)Oc1cccs1 | 84.2 ± 0.7 | +63.3 ± 0.7 | [1,3] shift of a group |
| CC1=C[C-]=CC(C=S)O1 | 88.4 ± 2.1 | +73.1 ± 0.6 | sigmatropic shift |
| C/C(O)=C/c1c[c-]cs1 | 92.4 ± 0.7 | +43.6 ± 0.6 | hydrogen shift |

* * *

Reactions of C/C([O-])=C/CF

| product | barrier (kcal/mol) | reaction energy (kcal/mol) | kind |
|---|---|---|---|
| C=CC(C)=O.[F-] | 13.1 ± 0.4 | +5.9 ± 0.4 | dissociation |
| [CH2-]/C(O)=C/CF | 51.9 ± 0.4 | +29.5 ± 0.4 | [1,3] hydrogen shift |